Computed activation energies (gas phase, electronic energies; closed-shell steps only; from a machine-learned potential)

reaction, barrier (kcal/mol)
O=C(CB(O)O)C(O)S>>O=CC(O)(S)CB(O)O  33.2 ± 0.7
O=C(CB(O)O)C(O)S>>OB(O)C[C@]1(O)S[C@H]1O  34.9 ± 0.6
O=C(CB(O)O)C(O)S>>C=C(OB(O)O)C(O)S  35.9 ± 0.6
O=C(CB(O)O)C(O)S>>O.O=C(C=S)CB(O)O  39.3 ± 0.6
O=C(CB(O)O)C(O)S>>O=CC(=O)CB(O)O.S  58.4 ± 0.6
O=C(CB(O)O)C(O)S>>OB(O)/C=C(\O)C(O)S  66.1 ± 0.6
C=C(C)C(O)C(=O)CS(C)(=O)=O>>CC1(C)OS(C)(=O)=CC(=O)C1O  54.7 ± 0.9
C=C(C)C(O)C(=O)CS(C)(=O)=O>>C=C(C)/C(O)=C(\O)CS(C)(=O)=O  58.7 ± 0.9
C=C(C)C(O)C(=O)CS(C)(=O)=O>>CC1=C(O)C(=O)CS(C)(=O)(O)C1  71.5 ± 0.8
C=C(C)C(O)C(=O)CS(C)(=O)=O>>CC1COS(C)(=O)=CC(=O)C1O  72.7 ± 0.9
C=C(C)C(O)C(=O)CS(C)(=O)=O>>CC(C)=C(O)C(=O)CS(C)(=O)=O  73.0 ± 0.8
C=C(C)C(O)C(=O)CS(C)(=O)=O>>C=S1(=O)CC(=O)C(O)C(C)CO1  74.4 ± 1.0
C#CC(O)C(C)=O>>CC1OC=C=C1O  57.0 ± 0.3
C#CC(O)C(C)=O>>Cc1occc1O  57.1 ± 0.3
C#CC(O)C(C)=O>>CC(=O)C=C=CO  63.1 ± 0.4
C#CC(O)C(C)=O>>CC1(O)C=C=CO1  67.2 ± 0.3
C#CC(O)C(C)=O>>C=C=CO.C=C=O  67.8 ± 0.3
C#CC(O)C(C)=O>>C#CC(O)C(=C)O  73.8 ± 0.3
C#CC(O)C(C)=O>>C.C#CC=O.[C-]#[O+]  73.9 ± 0.4
C#CC(O)C(C)=O>>C=C1OC1C(C)=O  78.5 ± 0.3
CC(=O)C(O)C=O>>C=C=O.O/C=C/O  56.4 ± 0.3
CC(=O)C(O)C=O>>C/C(O)=C(\O)C=O  56.5 ± 0.3
CC(=O)C(O)C=O>>C/C(O)=C/O.[C-]#[O+]  57.5 ± 0.3
CC(=O)C(O)C=O>>CC(=O)/C(O)=C\O  61.8 ± 0.3
CC(=O)C(O)C=O>>C=C1O[C@H](O)[C@H]1O  62.5 ± 0.3
CC(=O)C(O)C=O>>CC(=O)[C@H]1O[C@H]1O  63.0 ± 0.3
CC(=O)C(O)C=O>>C=C(O)C(O)C=O  70.8 ± 0.3
CC(=O)C(O)C=O>>CC(=O)C=O.[C-]#[O+].[H][H]  71.5 ± 0.4
CC(=O)C(O)C=O>>CC=O.O=CC=O  105.6 ± 0.3
CC(=O)C(O)C=O>>C=O.CC(=O)C=O  109.5 ± 0.3